Easiest reactions found, calculated (electronic energies, gas phase; products apart; from a machine-learned potential)

CO/C(S)=C1\CO1

| product | reaction energy (kcal/mol) | barrier (kcal/mol) |
|---|---|---|
| C=C(O)C(=S)OC | -50.1 ± 0.5 | 25.8 ± 2.1 |
| C=C([O-])C(=[SH+])OC | -5.6 ± 0.6 | 26.0 ± 2.1 |
| CO.S=C=C1CO1 | 23.7 ± 0.5 | 40.7 ± 0.5 |
| COC(=S)C1CO1 | -28.2 ± 0.5 | 50.7 ± 0.5 |